Computed reactant, transition state and product (gas phase, no zero-point energy; ±0.6 kcal/mol)

C[C@@](O)(/C=N\O)[C@@H]1CO1 → C/C(=C\N=O)C1CO1.O (loss of water)

Reactant (Å):
C -0.46 1.31 0.39
C -0.16 -0.06 -0.21
O -1.43 -0.68 -0.44
C 0.62 0.10 -1.50
N 0.18 0.43 -2.65
O -1.18 0.67 -2.77
C 0.64 -0.95 0.71
C 0.78 -0.73 2.15
O 1.84 -0.40 1.24
H -0.89 1.96 -0.37
H -1.17 1.20 1.21
H 0.46 1.76 0.75
H -1.28 -1.55 -0.83
H 1.69 -0.05 -1.46
H -1.62 0.34 -1.97
H 0.75 -1.97 0.35
H 0.30 0.12 2.61
H 0.98 -1.57 2.80

Transition state (Å), 41.7 kcal/mol above it:
C 0.04 1.53 0.11
C 0.26 0.11 -0.30
O -1.62 -0.36 -0.14
C 0.51 -0.22 -1.66
N -0.24 0.18 -2.69
O -1.38 0.70 -2.36
C 0.95 -0.76 0.69
C 0.41 -0.92 2.05
O 1.54 -0.10 1.81
H -0.50 2.08 -0.65
H -0.49 1.59 1.06
H 1.03 1.97 0.26
H -1.70 -1.30 -0.35
H 1.33 -0.88 -1.92
H -1.72 0.14 -1.07
H 1.54 -1.56 0.28
H -0.50 -0.39 2.30
H 0.60 -1.85 2.57

Product (Å), at 17.8 kcal/mol:
C -0.13 1.30 0.17
C 0.61 0.10 -0.34
O -2.77 -0.47 -0.16
C 0.59 -0.37 -1.60
N -0.13 0.18 -2.69
O -1.21 0.69 -2.41
C 1.50 -0.60 0.61
C 1.17 -0.67 2.04
O 2.19 0.20 1.57
H -0.37 1.99 -0.63
H -1.07 0.99 0.63
H 0.48 1.80 0.92
H -3.58 -0.86 -0.48
H 1.27 -1.15 -1.92
H -2.36 -0.07 -0.94
H 2.09 -1.41 0.20
H 0.28 -0.17 2.40
H 1.51 -1.52 2.61

Bond lengths, start to saddle to product (Å; atoms in order): C2-O3 1.44, 1.95, 3.43; O6-H15 0.97, 1.45, 2.02; O3-H15 1.85, 1.06, 0.96


CCOC1(O)OC=NO1 → CCOC(=O)O.N=C=O (loss of isocyanic acid)

Reactant (Å):
C 0.24 2.44 -0.75
C 0.09 0.96 -0.97
O 0.59 0.31 0.22
C 0.35 -1.02 0.30
O 0.72 -1.64 -0.86
O -1.04 -1.27 0.58
C -1.06 -1.65 1.87
N 0.07 -1.82 2.43
O 1.02 -1.53 1.42
H -0.08 2.97 -1.65
H 1.27 2.69 -0.55
H -0.37 2.77 0.09
H 0.67 0.62 -1.82
H -0.95 0.67 -1.11
H 0.63 -2.59 -0.73
H -2.00 -1.81 2.35

Transition state (Å), 28.5 kcal/mol above it:
C 0.19 2.28 -0.66
C 0.26 0.81 -0.99
O 0.72 0.14 0.21
C 0.85 -1.15 0.18
O 0.97 -1.69 -1.03
O -1.78 -1.18 0.61
C -1.37 -1.20 1.76
N -0.33 -1.36 2.49
O 0.94 -1.84 1.20
H -0.19 2.82 -1.52
H 1.17 2.67 -0.40
H -0.49 2.45 0.18
H 0.95 0.61 -1.80
H -0.72 0.39 -1.22
H 0.98 -2.64 -0.91
H -1.98 -1.00 2.71

Product (Å), at -51.4 kcal/mol:
C 0.25 2.21 -0.78
C 0.38 0.76 -1.17
O 0.91 0.07 -0.02
C 1.02 -1.25 -0.06
O 0.73 -1.76 -1.27
O -1.77 -1.06 0.85
C -1.58 -1.03 2.00
N -1.23 -1.02 3.16
O 1.35 -1.91 0.88
H -0.10 2.78 -1.64
H 1.21 2.61 -0.47
H -0.46 2.32 0.03
H 1.06 0.62 -2.01
H -0.58 0.32 -1.43
H 0.82 -2.71 -1.17
H -1.84 -0.85 3.94

Changing bonds at start, saddle and product (Å; atoms numbered as listed): C4-O6 1.44, 2.66, 2.94; C7-H16 1.08, 1.15, 1.97; N8-O9 1.42, 1.88, 3.55; N8-H16 2.08, 1.70, 1.00


C=CO[C@@]1(O)C(=C)[C@H]1C → C=C1C(=O)C1C.CC=O (loss of acetaldehyde)

Reactant (Å):
C -2.52 -0.27 0.15
C -1.75 -1.15 -0.48
O -0.47 -0.99 -0.90
C 0.06 0.30 -0.77
O -0.43 1.20 -1.70
C 0.54 0.74 0.55
C 0.30 1.09 1.80
C 1.54 0.37 -0.49
C 2.36 -0.88 -0.35
H -2.18 0.72 0.43
H -3.52 -0.56 0.42
H -2.10 -2.15 -0.72
H -1.34 1.40 -1.48
H -0.71 1.18 2.17
H 1.11 1.29 2.48
H 2.01 1.21 -0.99
H 1.79 -1.66 0.16
H 2.66 -1.26 -1.32
H 3.26 -0.68 0.23

Transition state (Å), 38.7 kcal/mol above it:
C -2.59 -0.13 -0.29
C -1.73 -1.22 -0.52
O -0.46 -1.11 -0.47
C 0.05 0.44 -0.62
O -0.68 1.08 -1.45
C 0.67 0.83 0.66
C 0.59 1.23 1.91
C 1.56 0.42 -0.48
C 2.38 -0.84 -0.41
H -2.34 0.47 0.58
H -3.64 -0.32 -0.44
H -2.09 -2.17 -0.91
H -1.95 0.64 -1.07
H -0.37 1.40 2.38
H 1.47 1.41 2.50
H 2.01 1.24 -1.02
H 1.85 -1.62 0.14
H 2.60 -1.21 -1.41
H 3.32 -0.65 0.10

Product (Å), at 4.1 kcal/mol:
C -2.68 -0.58 0.39
C -1.68 -1.49 -0.26
O -0.71 -1.95 0.30
C 0.32 0.94 -1.04
O -0.60 0.83 -1.81
C 0.80 1.25 0.27
C 0.61 1.58 1.54
C 1.78 0.75 -0.78
C 2.37 -0.64 -0.68
H -2.40 -0.39 1.42
H -3.67 -1.03 0.34
H -1.87 -1.73 -1.32
H -2.71 0.35 -0.18
H -0.37 1.86 1.91
H 1.44 1.58 2.25
H 2.42 1.51 -1.20
H 1.64 -1.34 -0.29
H 2.70 -0.98 -1.66
H 3.23 -0.64 -0.01

Bond lengths, start to saddle to product (Å; atoms in order): O3-C4 1.40, 1.65, 3.35; O5-H13 0.96, 1.40, 2.71; C1-H13 2.61, 1.26, 1.09